Calculated reaction energies (gas phase, no zero-point energy; products apart, ions in contact; machine-learned potential)

# C/C(S)=C(\C)C(N)CS

| product | reaction energy (kcal/mol) |
|---|---|
| CC(=S)/C(C)=C/CS.N | 6.9 ± 0.6 |
| C/C(=C/N)C(C)S.C=S | 23.7 ± 0.6 |
| CC(=S)/C(C)=C/N.CS | 7.2 ± 0.6 |
| CC(=S)[C@@H](C)[C@@H](N)CS | -4.5 ± 0.6 |
| C/C(S)=C(C)/C=C/S.N | 9.2 ± 0.6 |
| C=C(N)/C(C)=C(/C)S.S | 12.9 ± 0.6 |

# C=CCC(N=C)OC

| product | reaction energy (kcal/mol) |
|---|---|
| C=CCC/N=C\OC | -6.7 ± 0.6 |
| C=CC/C=N/C.C=O | 10.9 ± 0.6 |
| C=CC/C=N\C.C=O | 14.5 ± 0.6 |
| COC1C=CCCN1 | -17.7 ± 0.6 |
| COC1=NCC(C)C1 | -34.8 ± 0.6 |
| COC1=NCCCC1 | -36.0 ± 0.6 |

# O=CCO[O-]

| product | reaction energy (kcal/mol) |
|---|---|
| C=O.O=C[O-] | -87.1 ± 0.2 |
| O=CC([O-])O | -71.4 ± 0.2 |
| O=[C-]COO | 19.9 ± 0.2 |